Calculated reactions, lowest barriers found (gas phase, electronic energies; products apart; machine-learned potential, ±0.5 kcal/mol)

Reactions of ClC1=C2SN2CSC1
- C=C(Cl)C1=NS1.C=S: reaction energy +29.4 kcal/mol, activation energy 37.4 kcal/mol  (retro-[4+2] cycloaddition)
- SC1=C(Cl)C[S+]2[CH-]N12: reaction energy +42.8 kcal/mol, activation energy 61.5 kcal/mol


Reactions of C[C@@]1(Cl)N=C[C@@H]1Cl
- C/C(Cl)=N/C=C/Cl: reaction energy -13.3 kcal/mol, activation energy 34.5 kcal/mol  (ring opening)
- CC1=N[C@H](Cl)[C@@H]1Cl: reaction energy -3.3 kcal/mol, activation energy 51.0 kcal/mol  ([1,3] shift of a group)
- C=C1N=CC1Cl.Cl: reaction energy +20.8 kcal/mol, activation energy 63.9 kcal/mol  (loss of hydrogen chloride)
- [C-]#[N+]C(C)(Cl)CCl: reaction energy -3.5 kcal/mol, activation energy 73.7 kcal/mol